Calculated barriers (gas phase, electronic energies; machine-learned potential, ±0.6 kcal/mol)

C=C(CC)CC(C)CN
  CC[C@@]1(C)C[C@@H](C)CN1   Ea = 52.4 kcal/mol
  CC[C@@H](C)C[C@@H](C)C=N   Ea = 59.6 kcal/mol
  C=C(C)CC(=C)CC.N   Ea = 74.4 kcal/mol
  C=C(CC)CCC.C=N   Ea = 106.5 kcal/mol
  C=C(CC)CC(C)(C)N   Ea = 111.8 kcal/mol